Computed reactant, transition state and product (gas phase, electronic energies; ±0.7 kcal/mol)

CCN1O[C@@H](Cl)OC[C@H]1F → CCN1C=COC(Cl)O1.F (loss of hydrogen fluoride)

19
reactant, positions in Å
C -1.36 -2.23 -0.18
C -0.77 -1.10 -0.99
N -0.38 0.01 -0.13
O 0.82 -0.41 0.57
C 0.87 0.36 1.74
Cl 2.54 0.16 2.33
O 0.56 1.68 1.50
C 0.84 2.05 0.16
C -0.02 1.22 -0.80
F 0.73 1.02 -1.96
H -0.64 -2.59 0.55
H -1.63 -3.06 -0.84
H -2.25 -1.90 0.34
H -1.50 -0.68 -1.68
H 0.09 -1.43 -1.58
H 0.20 -0.01 2.52
H 0.62 3.11 0.08
H 1.88 1.86 -0.09
H -0.94 1.71 -1.11

19
transition state, 47.8 kcal/mol above the reactant
C -1.47 -2.22 -0.62
C -0.43 -1.20 -1.05
N -0.32 -0.10 -0.09
O -0.09 -0.55 1.21
C 0.85 0.28 1.89
Cl 2.46 -0.00 1.18
O 0.48 1.58 1.88
C 0.33 2.11 0.56
C -0.22 1.15 -0.37
F 1.76 1.91 -1.46
H -1.18 -2.69 0.32
H -1.54 -2.99 -1.38
H -2.44 -1.76 -0.50
H -0.68 -0.73 -1.99
H 0.56 -1.64 -1.13
H 0.85 -0.09 2.90
H -0.20 3.05 0.62
H 1.30 2.23 -0.13
H -0.38 1.44 -1.40

19
product, 9.2 kcal/mol relative to the reactant
C -1.09 -2.29 -0.72
C -0.44 -0.94 -0.94
N -0.89 0.03 0.07
O -0.52 -0.40 1.39
C 0.52 0.30 1.96
Cl 2.11 -0.04 1.10
O 0.32 1.65 2.02
C -0.07 2.16 0.79
C -0.58 1.37 -0.15
F 2.15 1.33 -1.83
H -0.80 -2.70 0.24
H -0.77 -2.98 -1.50
H -2.17 -2.20 -0.75
H -0.75 -0.51 -1.89
H 0.65 -1.02 -0.95
H 0.65 -0.09 2.96
H 0.09 3.22 0.69
H 2.06 1.14 -0.93
H -0.82 1.74 -1.13

Changing bonds at start, saddle and product (Å; atoms numbered as listed): C8–H18 1.09, 1.20, 2.93; C9–F10 1.39, 2.38, 3.21; F10–H18 2.35, 1.44, 0.92